Calculated start, saddle point and product (gas phase, no zero-point energy; ±2 kJ/mol)

CNCC(C)(O)F → CNCC(C)=O.F (loss of hydrogen fluoride)

Reactant (Å):
C -0.525 0.012 2.331
N -1.320 -0.065 1.111
C -0.643 -0.626 -0.034
C 0.478 0.203 -0.650
C 0.985 -0.360 -1.955
O 0.018 1.505 -0.769
F 1.569 0.210 0.228
H -0.120 -0.977 2.546
H 0.312 0.713 2.283
H -1.176 0.292 3.156
H -1.668 0.852 0.870
H -1.379 -0.793 -0.822
H -0.225 -1.595 0.238
H 1.334 -1.381 -1.813
H 1.820 0.242 -2.316
H 0.192 -0.353 -2.698
H 0.681 2.023 -1.233

Transition state (Å), 172 kJ/mol above it:
C -0.477 0.098 2.288
N -1.311 -0.052 1.098
C -0.647 -0.664 -0.019
C 0.200 0.224 -0.892
C 0.852 -0.394 -2.078
O -0.011 1.503 -0.877
F 1.725 0.636 0.141
H -0.157 -0.890 2.616
H 0.414 0.710 2.137
H -1.082 0.530 3.081
H -1.665 0.851 0.813
H -1.394 -1.066 -0.718
H -0.049 -1.513 0.309
H 1.235 -1.385 -1.853
H 1.644 0.253 -2.439
H 0.087 -0.478 -2.854
H 0.973 1.541 -0.279

Product (Å), at -7 kJ/mol:
C -0.928 -0.309 2.209
N -1.672 -0.132 0.968
C -0.962 -0.640 -0.177
C 0.255 0.155 -0.617
C 1.155 -0.483 -1.633
O 0.450 1.272 -0.172
F 2.541 2.495 -1.144
H -0.820 -1.376 2.406
H 0.067 0.147 2.200
H -1.496 0.122 3.029
H -1.853 0.853 0.827
H -1.625 -0.679 -1.048
H -0.656 -1.673 0.010
H 1.586 -1.390 -1.209
H 1.947 0.196 -1.933
H 0.569 -0.783 -2.502
H 1.777 2.127 -0.741

Bond lengths, start to saddle to product (Å; atoms in order): C4–F7 1.40, 1.89, 3.31; O6–H17 0.96, 1.15, 1.68; F7–H17 2.49, 1.25, 0.94


C=C/C=N/OC(F)(F)F → FC(F)(F)ON1C=CC1 (ring closure (ring of 4))

Reactant (Å):
C -1.860 1.685 -0.444
C -1.692 0.495 -1.026
C -0.696 -0.486 -0.596
N 0.348 -0.099 0.029
O 1.121 -1.237 0.376
C 2.251 -0.821 1.011
F 2.934 -1.914 1.303
F 3.000 -0.035 0.251
F 1.987 -0.167 2.134
H -1.260 1.980 0.404
H -2.608 2.376 -0.804
H -2.323 0.194 -1.851
H -0.848 -1.539 -0.809

Transition state (Å), 173 kJ/mol above it:
C -1.492 1.021 -0.033
C -1.709 0.241 -1.210
C -0.643 -0.617 -1.146
N 0.210 0.058 -0.323
O 0.846 -0.900 0.560
C 1.980 -0.349 1.064
F 2.523 -1.249 1.866
F 2.857 -0.034 0.120
F 1.732 0.753 1.767
H -1.541 0.537 0.930
H -1.628 2.099 -0.013
H -2.376 0.454 -2.029
H -0.406 -1.579 -1.574

Product (Å), at 91 kJ/mol:
C -1.163 0.780 0.012
C -1.720 0.080 -1.203
C -0.560 -0.562 -1.390
N 0.159 0.162 -0.386
O 0.650 -0.743 0.637
C 1.798 -0.233 1.143
F 2.191 -1.054 2.102
F 2.767 -0.137 0.243
F 1.619 0.979 1.669
H -1.493 0.386 0.968
H -1.133 1.868 0.024
H -2.627 0.188 -1.773
H -0.132 -1.283 -2.067

Changing bonds at start, saddle and product (Å; atoms numbered as listed): C1–N4 2.88, 1.98, 1.51


CP(C)/N=C(/F)CO → C.CP1N=C(F)CO1 (loss of methane)

Reactant (Å):
C -1.511 0.647 2.001
P -0.863 0.554 0.298
C 0.651 1.556 0.516
N -0.176 -1.028 0.408
C 0.402 -1.650 -0.498
F 0.832 -2.908 -0.239
C 0.738 -1.341 -1.934
O 0.400 -0.041 -2.335
H -0.735 0.412 2.729
H -1.891 1.654 2.177
H -2.333 -0.056 2.113
H 1.259 1.146 1.322
H 0.366 2.577 0.770
H 1.220 1.566 -0.410
H 0.259 -2.107 -2.551
H 1.814 -1.450 -2.060
H -0.550 0.083 -2.236

Transition state (Å), 296 kJ/mol above it:
C -0.006 0.699 1.901
P -0.906 0.218 0.378
C -0.145 2.012 -0.791
N -1.040 -1.535 0.770
C -0.465 -2.273 -0.048
F -0.615 -3.601 -0.114
C 0.466 -1.712 -1.093
O 0.637 -0.381 -0.613
H 0.891 1.259 1.652
H -0.658 1.330 2.505
H 0.256 -0.190 2.468
H 0.860 2.385 -1.037
H -0.506 2.640 0.025
H -0.807 2.173 -1.644
H 0.015 -1.734 -2.085
H 1.425 -2.222 -1.102
H 0.481 0.546 -1.099

Product (Å), at -35 kJ/mol:
C 0.054 0.173 1.903
P -1.040 -0.148 0.477
C 0.308 2.875 -1.420
N -1.504 -1.758 0.920
C -0.788 -2.549 0.268
F -0.876 -3.869 0.375
C 0.263 -2.028 -0.674
O 0.055 -0.630 -0.690
H 0.613 1.089 1.714
H -0.566 0.323 2.787
H 0.743 -0.652 2.082
H 1.199 3.471 -1.597
H -0.049 3.048 -0.408
H -0.467 3.164 -2.125
H 0.140 -2.431 -1.679
H 1.260 -2.289 -0.311
H 0.539 1.822 -1.551

Changing bonds at start, saddle and product (Å; atoms numbered as listed): P2–C3 1.83, 2.27, 3.82; O8–H17 0.96, 1.06, 2.64; P2–O8 2.98, 1.93, 1.67; C3–H17 3.34, 1.62, 1.09